Calculated relative energies of isomers, kcal/mol (gas phase, no zero-point energy; best shapes found; ±0.5 kcal/mol)

C[C@H]1CC[C@@H](C)[C@H]1C=O < C[C@H]1CC[C@@H](C)/C1=C/O < C/C=C(/C=O)C(C)CC < C/C=C(\C=O)C(C)CC
0.0, 5.1, 9.6, 11.6

BCC[C@H]1[SiH2]N[C@H]1CC < BCCC([SiH3])C(=N)CC < BCC/C([SiH3])=C(/N)CC
0.0, 7.8, 12.5

C/C(N)=[NH+]/B[S-] < CC1(N)NBS1 < C/C(N)=[NH+]\B[S-] < CC(=N)[NH2+]B[S-]
0.0, 7.2, 12.4, 28.4

C/C(=N\C=C/C(N)=O)NO < C/C(=N/C=C\C(N)=O)NO < CC1(N)C=CN=C(NO)O1 < CC1=NC=CC(N)(NO)O1 < CC1(NO)N=CC=C(N)O1
0.0, 1.5, 6.9, 7.9, 8.8